Loss of formaldehyde: 10 computed examples (gas phase, electronic energies; products apart, ions in contact; closed-shell steps only)

reaction energy, barrier in kcal/mol
- C/C=C(\C)N(CC)OC → C=O.CC/N=C(/C)CC: -23.9 ± 0.6, 31.7 ± 0.7
- CC(C)[C@@]12C[C@@H]1OCO2 → C=CC(=O)C(C)C.C=O: 0.0 ± 0.4, 42.7 ± 0.4
- C=C(CN)N(CO)CON → C/C(CN)=N\CON.C=O: 16.0 ± 0.7, 51.0 ± 0.7
- CO[C@@H](/C(=C\Cl)OO)[C@H](C)O → C=O.CC(O)/C=C(/CCl)OO: 11.7 ± 0.8, 53.8 ± 0.8
- CCON1C=C1 → C=O.CC1C=N1: -40.5 ± 0.4, 54.8 ± 0.4
- CC/C(C)=N\OCO → C=O.CCC(C)N=O: 36.1 ± 0.6, 60.6 ± 0.6
- COC[C@@H](C=O)[C@@H](C)C=O → C=CC(C=O)COC.C=O: 33.0 ± 0.4, 78.5 ± 0.5
- COC(=N)N(C)N → C=O.CN(N)[C]N: 42.9 ± 0.6, 82.3 ± 0.5
- CC(=O)[N+](C)(C)/C=C/CO → C=C[N+](C)(C)C(C)=O.C=O: 12.8 ± 0.7, 91.6 ± 0.7
- [BH3-]O/C(OCC(F)F)=[O+]\C → C=O.[BH3-]O/C(=[O+]\C)C(F)F: 28.5 ± 0.7, 109.7 ± 0.7